Computed reactions and their energies (gas phase, no zero-point energy; relative to separate molecules; ±0.4 kcal/mol)

reactant: C#CN(C)C.N
product: CN(C)/[C-]=C/[NH3+]
reaction energy: 26.8 kcal/mol

reactant: C#CN(C)C.N
product: CN(C)[C]CN
reaction energy: -0.2 kcal/mol

reactant: C#CN(C)C.N
product: C=C(N)N(C)C
reaction energy: -39.4 kcal/mol